Lowest calculated barriers found (gas phase, no zero-point energy; relative to separate molecules; products apart, ions in contact; ±0.8 kcal/mol)

reactant: CC12CN1C2=O.O=c1cnos1
product: C=C1CN([S+]2O[N-]C=C2O)C1=O
reaction energy: -21.7 kcal/mol
barrier: 19.7 kcal/mol


reactant: C#CCC(=C)Cl.CC/N=C(\O)Cl
product: C=C(Cl)C/C=C/N(CC)C(=O)Cl
reaction energy: -55.7 kcal/mol
barrier: 32.3 kcal/mol

reactant: C#CCC(=C)Cl.CC/N=C(\O)Cl
product: C#CCC(Cl)CN(CC)C(=O)Cl
reaction energy: -41.4 kcal/mol
barrier: 35.3 kcal/mol

reactant: C#CCC(=C)Cl.CC/N=C(\O)Cl
product: C=C(Cl)C=C=CC(O)(Cl)NCC
reaction energy: -21.5 kcal/mol
barrier: 35.9 kcal/mol

reactant: C#CCC(=C)Cl.CC/N=C(\O)Cl
product: C#C/C=C(/Cl)CC(O)(Cl)NCC
reaction energy: -22.6 kcal/mol
barrier: 36.7 kcal/mol

reactant: C#CCC(=C)Cl.CC/N=C(\O)Cl
product: C=C(Cl)CC(=C)C(O)(Cl)/N=C\C
reaction energy: -32.6 kcal/mol
barrier: 43.4 kcal/mol


reactant: NCC#CC(N)(O)Br
product: Br.NCC#CC(N)=O
reaction energy: -5.5 kcal/mol
barrier: 5.9 kcal/mol

reactant: NCC#CC(N)(O)Br
product: NCC#CC(=[NH2+])O.[Br-]
reaction energy: -2.4 kcal/mol
barrier: 10.5 kcal/mol

reactant: NCC#CC(N)(O)Br
product: N.NCC#CC(=O)Br
reaction energy: +5.5 kcal/mol
barrier: 38.7 kcal/mol

reactant: NCC#CC(N)(O)Br
product: N=C(Br)C#CCN.O
reaction energy: +10.6 kcal/mol
barrier: 64.5 kcal/mol

reactant: NCC#CC(N)(O)Br
product: NC=C=C=C(N)Br.O
reaction energy: +19.2 kcal/mol
barrier: 71.1 kcal/mol